[1,4] shift of a group, calculated (gas phase, electronic energies; closed-shell steps only; machine-learned potential)

barrier, reaction energy in kJ/mol
O=[NH+]CSC([O-])(F)S → O=C(F)SC[NH+]([O-])S: 38 ± 3, -138 ± 3
FCC=C=S → C=C[C]SF: 262 ± 2, +96 ± 2
CO/C(Cl)=C(\N)C(C)N → C[NH2+]/C(=C(\[O-])Cl)C(C)N: 179 ± 9, +11 ± 3
CCC1=C(C(=O)OC)S1 → CCC1=C(C(=O)[O-])[S+]1C: 298 ± 3, +58 ± 3
CN(C(=C=O)CCl)C(C)(O)Cl → C/C(O)=[N+](C)/C(CCl)=C(/[O-])Cl: 27 ± 3, -47 ± 3